Calculated relative energies of isomers, kcal/mol (gas phase, electronic energies; best shapes found; ±0.6 kcal/mol)

C[C@H]1CC[C@@H](F)[C@@H]1N < NC[C@H]1CC[C@H](F)C1 < C[C@H]1CN[C@@H](CF)C1 < CC(CN)C/C=C\F
0.0, 1.8, 7.3, 20.0

---

C=CC(=N)C(=O)C=C < C=CC(=O)C1=CCN1 < C[C@H]1C(=O)[C@]12C=CN2
0.0, 16.6, 45.0